Computed reactions, easiest found (gas phase, no zero-point energy; products apart; from a machine-learned potential, ±0.6 kcal/mol)

CCC(CN)C1=C(C)C1

| product | barrier (kcal/mol) | reaction energy (kcal/mol) | kind |
|---|---|---|---|
| C=N.CC/C=C1\CC1C | 48 | +13 |  |
| C=C.CC1C/C1=C\CN | 56 | +17 | loss of ethylene |
| CCC1[C-]=C(C)C[NH2+]C1 | 58 | +38 | [1,4] shift of a group |


CC#CC(C)(N)NC

| product | barrier (kcal/mol) | reaction energy (kcal/mol) | kind |
|---|---|---|---|
| C#CC.CNC(C)=N | 53 | +8 |  |
| CC#CC(C)=N.CN | 54 | +12 | loss of methylamine |
| C=C=[C-]C(C)(N)[NH2+]C | 58 | +49 | [1,5] hydrogen shift |
| CC#C/C(C)=N\C.N | 59 | +6 | loss of ammonia |
| C=C(N)C#CC.CN | 70 | +17 | loss of methylamine |
| C/C=C1/N(C)C1(C)N | 90 | +5 |  |
| C/C=C1/NC1(C)NC | 93 | +6 |  |